[1,5] hydrogen shift: 10 computed examples (gas phase, no zero-point energy; closed-shell steps only)

(barrier, reaction energy; kcal/mol)
CCCC1C=CC(=S)C1>>CCCC1=CC=C(S)C1  71 ± 1  5 ± 1
CCC1=CCNNC1=O>>CCC1=C(O)NNC=C1  80 ± 1  20 ± 1
C=C(ON)/C(C)=C/N>>C/C(C=N)=C(/C)ON  83 ± 1  -2 ± 1
CCC1C=NC(C)=CC1>>CCC1=CN=C(C)CC1  43 ± 1  -4 ± 1
CC1=NC(=O)NCC1>>CC1=CCNC(O)=N1  88 ± 1  7 ± 1
NSC1CN=NS1>>N=[S+]C1CN[N-]S1  48 ± 1  39 ± 2
N=CC1(F)C=NC=C1O>>N=CC1(F)CN=CC1=O  86 ± 1  -12 ± 1
CC=C=C1N=C(F)CC1=O>>CC#CC1=C(O)CC(F)=N1  45 ± 1  8 ± 1
CC#CC1=C(F)CC=N1>>CC#CC1=NC=CC1F  35 ± 1  3 ± 1
CC#CC1=C(F)CC=N1>>CC#CC1=NCC=C1F  29 ± 1  -3 ± 1